Computed barriers for different R in [R]C1=CC(=O)C=CC1=O with phosphaethene ([4+2] cycloaddition) (gas phase, no zero-point energy; relative to separate molecules; lowest routes found; machine-learned potential, ±0.9 kcal/mol)

R = aminomethyl: C=P.NCC1=CC(=O)C=CC1=O → NCC1=CC(=O)C2C=C1OCP2

barrier, reaction energy (kcal/mol)
R = methyl, 36.1, 23.6
R = amino, 36.0, 24.1
R = difluoromethyl, 39.5, 22.8
R = trifluoromethoxy, 38.8, 22.6
R = aminomethyl, 36.3, 23.9
R = ethyl, 38.8, 23.4